Easiest reactions found, calculated (gas phase, electronic energies; products apart; closed-shell steps only; from a machine-learned potential)

From C#C[C@@H]1ON(C)[C@H]1OC
→ C#CC=O.C/N=C\OC: reaction energy -30 ± 1 kcal/mol   activation energy 43 ± 2 kcal/mol  (retro-[2+2] cycloaddition)